CC(=O)OC(=O)CC1CCC1 with 5 partners: lowest computed barriers found (gas phase, no zero-point energy; reactants and products apart; ±0.9 kcal/mol)

| partner | products | barrier (kcal/mol) | reaction energy (kcal/mol) |
|---|---|---|---|
| formic acid | CC(=O)OC(O)(CC1CCC1)OC=O | 14 | -5 |
| hydroxylamine | CC(=O)OC(O)(CC1CCC1)NO | 27 | -11 |
| phosphaethene | C=C(OPC)OC(=O)CC1CCC1 | 29 | -14 |
| hydrogen fluoride | CC(=O)O.O=C(F)CC1CCC1 | 30 | -6 |
| hydrogen cyanide | C=C(OC=N)OC(=O)CC1CCC1 | 44 | 15 |